Easiest computed reactions found for CS(=O)(=O)C=C=O, by partner (electronic energies, gas phase; relative to separate molecules; machine-learned potential, ±0.8 kcal/mol)

formic acid: CS(=O)(=O)CC(=O)OC=O, barrier 14.9 kcal/mol, ΔE -21.9 kcal/mol
performic acid: CS1(=O)=CC(=O)OC(OO)O1, barrier 20.3 kcal/mol, ΔE 12.2 kcal/mol
cyclopentadiene: CS1(=O)=CC(=O)C2CC=CC2O1, barrier 23.3 kcal/mol, ΔE 0.5 kcal/mol
methyl vinyl ether: CO/C=C\C(=O)C=S(C)(=O)O, barrier 27.1 kcal/mol, ΔE 9.0 kcal/mol
pyridine: CS(=O)(=O)/C=C1\O[C@@H]2C=C[C@H]1N=C2, barrier 35.9 kcal/mol, ΔE 14.6 kcal/mol
phosphine: CS(=O)(O)=CC(=O)P, barrier 40.5 kcal/mol, ΔE 8.4 kcal/mol